Computed reactions and barriers (gas phase, electronic energies; relative to separate molecules; products apart, ions in contact)

C#C[SiH2][C:1](CC(=C)C)([CH3:2])[Cl:3]>>C#C[SiH2][C:1](CC(=C)C)=[CH2:2].[ClH:3]
broken C1–Cl3, C2–H4; formed Cl3–H4
energy change +74 ± 3 kJ/mol, barrier 215 ± 3 kJ/mol

C#C[SiH2][C:1](C)([Cl:2])[CH2:3]C(=C)C>>C#C[SiH2]/[C:1](C)=[CH:3]\C(=C)C.[ClH:2]
broken C1–Cl2, C3–H4; formed Cl2–H4
energy change +70 ± 3 kJ/mol, barrier 226 ± 3 kJ/mol

CC(Cl)(C[C:3](C)=[CH2:4])[SiH2:2]C#[CH:1]>>CC1(Cl)C[C:3](C)([CH3:4])[CH:1]=C=[SiH:2]1
broken Si2–H5; formed C1–C3, C4–H5
energy change +106 ± 3 kJ/mol, barrier 271 ± 9 kJ/mol

C#C[SiH2:1][C:2](C)(CC(=C)C)[Cl:3]>>C#C/[SiH:1]=[C:2](/C)CC(=C)C.[ClH:3]
broken Si1–H4, C2–Cl3; formed Cl3–H4
energy change +153 ± 3 kJ/mol, barrier 292 ± 9 kJ/mol

CC(CC(C)(Cl)[SiH2][C:2]#[CH:1])=[CH2:3]>>CC1=[CH:3][CH:1]=[CH:2][SiH2]C(C)(Cl)C1
broken C3–H4; formed C1–C3, C2–H4
energy change -120 ± 3 kJ/mol, barrier 347 ± 9 kJ/mol

* * *

C[C@@H:2]1O[C@]1(F)Br.S=C(Cl)C1=[CH:1]C1>>C[C:2]1=[O+]C1(F)Br.[S-]C(Cl)=C1C[CH2:1]1
broken C2–H3; formed C1–H3
energy change +148 ± 9 kJ/mol, barrier 169 ± 9 kJ/mol

C[C@@H:3]1O[C@]1(F)Br.ClC(C1=[CH:2]C1)=[S:1]>>C[C@:3]1([C@H:2]2C/C2=C(/Cl)[SH:1])O[C@]1(F)Br
broken C3–H4; formed S1–H4, C2–C3
energy change -151 ± 4 kJ/mol, barrier 256 ± 4 kJ/mol

* * *

C=C(C)/C(ON)=[C:1]1\[CH2:2][N:3]=[N:4]1>>C=C(C)C(ON)=[C:1]=[CH2:2].[N:3]#[N:4]
broken C1–N4, C2–N3
energy change -184 ± 3 kJ/mol, barrier 128 ± 3 kJ/mol